Calculated relative energies of isomers, kcal/mol (gas phase, no zero-point energy; best shapes found; machine-learned potential, ±0.8 kcal/mol)

CC(=O)N[C@@H]1CCC=C[C@H]1Br < CC(=O)N1[C@H]2CC[C@@H]1[C@H](Br)C2 < CC1=N[C@@H]2CCC[C@H](O1)[C@H]2Br < CC/C=C\C(Br)=C\NC(C)=O < CC(=O)/N=C/CCC/C=C\Br
0.0, 0.6, 1.4, 17.2, 29.6

C[C@@H]1OC[C@]12[C@H](O)OC[C@@H]2C < C[C@@H]1OC[C@@]1(C=O)[C@@H](C)CO < C=COC/C(=C\O)C(C)CO
0.0, 6.8, 13.7

CC1CCCNC1=O < CC1CCCN=C1O < CCCCCN=C=O
0.0, 10.4, 14.1

CCC(=O)/C(Cl)=C(/C)Cl < C=C(Cl)/C(Cl)=C(\O)CC < C/C=C(O)\C(Cl)=C(\C)Cl < C/C(Cl)=C(\Cl)C1(O)CC1 < CCC1=C(Cl)C(C)(Cl)O1
0.0, 8.2, 8.8, 18.8, 19.3

NC[C@@H]1C[C@H]2CC[C@@H]1C(=O)N2 < NC(=O)NCC1C=CCCC1 < NC[C@@H]1C=CCC[C@@H]1C(N)=O < NC[C@H]1[C@@H]2CC=C[C@H]1O[C@@H]2N < NC/C=C/C1CCC=C(N)O1
0.0, 2.8, 9.3, 31.4, 41.8

C[C@@]1(NCO)S[C@H]1/C=C\CCl < CC(S)(C=C=CCCl)NCO < CC([S-])(C=C=CCCl)[NH2+]CO
0.0, 15.1, 29.6